Calculated reaction path (gas phase, electronic energies; machine-learned potential, ±0.7 kcal/mol)

CC(N)([SiH3])/C(N)=C\N(O)SN → C/C(N)=C(N)\C=N\SN.O[SiH3]

Start (Å)
C 0.249 -1.881 0.722
C 0.318 -0.428 1.196
N 0.168 -0.455 2.672
Si 2.016 0.344 0.815
C -0.844 0.365 0.615
N -1.822 0.721 1.528
C -0.927 0.729 -0.677
N 0.120 0.428 -1.583
O 0.674 1.687 -2.057
S -0.265 -0.580 -2.887
N -1.525 0.096 -3.749
H -0.695 -2.326 1.040
H 0.316 -1.941 -0.361
H 1.064 -2.464 1.156
H 0.860 -1.078 3.065
H 0.331 0.462 3.073
H 1.954 1.785 1.137
H 2.573 0.162 -0.539
H 2.949 -0.310 1.763
H -1.889 0.097 2.316
H -2.704 0.992 1.131
H -1.775 1.297 -1.047
H 1.622 1.545 -1.957
H -2.411 0.122 -3.268
H -1.301 0.972 -4.194

Saddle point (Å), 12 kcal/mol above the start
C 0.358 -1.902 0.967
C 0.266 -0.379 1.148
N 0.167 -0.117 2.604
Si 1.946 0.375 0.525
C -1.014 0.092 0.511
N -1.975 0.499 1.347
C -1.188 0.129 -0.856
N -0.112 -0.160 -1.624
O 0.979 1.265 -1.229
S -0.266 -0.210 -3.275
N -1.430 0.857 -3.806
H -0.465 -2.387 1.497
H 0.314 -2.170 -0.085
H 1.301 -2.264 1.381
H 0.790 -0.755 3.081
H 0.521 0.809 2.816
H 2.119 1.810 0.843
H 2.707 -0.268 -0.570
H 2.698 -0.239 1.691
H -1.804 0.354 2.331
H -2.872 0.790 1.006
H -2.069 0.600 -1.280
H 1.675 1.151 -1.890
H -2.381 0.630 -3.561
H -1.211 1.831 -3.656

Product (Å), -68 kcal/mol from the start
C 0.284 -2.041 0.636
C -0.174 -0.774 1.280
N 0.020 -0.709 2.646
Si 2.738 0.952 0.171
C -0.840 0.236 0.661
N -1.289 1.321 1.477
C -1.176 0.280 -0.750
N -0.426 -0.182 -1.685
O 2.367 0.016 -1.108
S -0.858 -0.161 -3.309
N -2.376 0.487 -3.488
H 0.075 -2.877 1.303
H -0.204 -2.209 -0.319
H 1.360 -2.008 0.454
H 0.795 -1.256 2.982
H 0.000 0.233 3.010
H 1.890 2.161 0.262
H 4.147 1.352 0.011
H 2.611 0.220 1.453
H -2.111 1.094 2.021
H -1.467 2.159 0.945
H -2.120 0.777 -0.992
H 1.429 -0.138 -1.313
H -3.144 -0.066 -3.136
H -2.476 1.472 -3.297

Bond lengths, start to saddle to product (Å; atoms in order): C2–Si4 1.90, 1.94, 3.56; N8–O9 1.45, 1.84, 2.86; Si4–O9 3.44, 2.19, 1.63


CC[C@@H]1C[C@@]1(F)[C@H](C)CO → CC/C(C)=C(\F)C(C)CO

Start (Å)
C 1.508 3.029 -1.018
C 1.070 2.021 0.035
C 0.422 0.812 -0.582
C -1.054 0.862 -0.950
C -0.572 0.008 0.174
F -0.887 0.465 1.440
C -0.624 -1.493 0.111
C -2.028 -2.005 0.412
C 0.381 -2.120 1.060
O 1.691 -1.754 0.643
H 2.221 2.585 -1.711
H 0.653 3.375 -1.600
H 1.981 3.898 -0.562
H 1.933 1.695 0.621
H 0.377 2.486 0.735
H 1.060 0.235 -1.239
H -1.399 0.381 -1.855
H -1.582 1.762 -0.668
H -0.342 -1.776 -0.907
H -2.077 -3.088 0.315
H -2.324 -1.737 1.426
H -2.750 -1.567 -0.274
H 0.182 -1.772 2.076
H 0.260 -3.207 1.038
H 2.313 -2.048 1.310

Saddle point (Å), 72 kcal/mol above the start
C 1.293 3.045 -1.119
C 0.600 2.284 0.002
C 0.036 0.940 -0.421
C -0.758 0.903 -1.688
C -0.080 -0.053 0.573
F 0.262 0.276 1.845
C -0.562 -1.444 0.405
C -2.000 -1.622 0.902
C 0.366 -2.430 1.096
O 1.646 -2.317 0.492
H 2.099 2.452 -1.555
H 0.602 3.318 -1.913
H 1.731 3.964 -0.733
H 1.299 2.128 0.821
H -0.227 2.878 0.395
H 0.708 0.388 -1.199
H -0.342 1.440 -2.528
H -1.312 0.003 -1.922
H -0.528 -1.660 -0.667
H -2.347 -2.641 0.734
H -2.062 -1.410 1.969
H -2.672 -0.940 0.383
H 0.415 -2.202 2.164
H -0.032 -3.442 0.975
H 2.277 -2.812 1.016

Product (Å), -9 kcal/mol from the start
C 1.897 2.461 -0.371
C 0.398 2.394 -0.087
C -0.180 1.047 -0.435
C -0.584 0.853 -1.865
C -0.272 0.087 0.482
F 0.167 0.368 1.747
C -0.778 -1.316 0.399
C -1.892 -1.560 1.416
C 0.353 -2.308 0.617
O 1.277 -2.167 -0.453
H 2.432 1.747 0.253
H 2.113 2.222 -1.413
H 2.289 3.457 -0.168
H 0.219 2.619 0.963
H -0.120 3.154 -0.675
H 0.251 1.099 -2.524
H -1.402 1.530 -2.120
H -0.892 -0.162 -2.094
H -1.165 -1.479 -0.605
H -2.286 -2.570 1.315
H -1.521 -1.434 2.432
H -2.709 -0.856 1.267
H 0.833 -2.108 1.578
H -0.060 -3.320 0.639
H 2.044 -2.710 -0.266

Bond lengths, start to saddle to product (Å; atoms in order): C3–H16 1.08, 1.17, 2.13; C4–C5 1.49, 2.55, 2.49; C4–H16 2.22, 1.63, 1.09